[R]CN=C with hydrogen chloride (addition): computed barriers for 6 substituents R (gas phase, no zero-point energy; relative to separate molecules; lowest routes found; machine-learned potential, ±2 kJ/mol)

R = 2-hydroxyethyl: C=NCCCO.Cl → OCCCNCCl

| R | barrier relative to R = H (kJ/mol) | reaction energy (kJ/mol) |
|---|---|---|
| H | 0 | -77 |
| 2-oxopropyl | -7 | -71 |
| 2-hydroxyethyl | 14 | -61 |
| dimethylphosphino | 8 | -73 |
| trifluoromethoxy | 34 | -72 |
| 4-pyridyl | 3 | -80 |
(R = H: 34 kJ/mol)